Isomers by computed energy, kJ/mol (gas phase, no zero-point energy; best shapes found; ±3 kJ/mol)

| isomer | energy |
|---|---|
| COC(=O)CN(C=O)CC(F)F | 0 |
| COC1(O)CN(C=O)CC1(F)F | 48 |
| CO/C(O)=C\N(C=O)CC(F)F | 117 |

---

| isomer | energy |
|---|---|
| C[C@@H]1C(S)=C[C@@]1(C)C=O | 0 |
| C[C@@H]1C=C(S)[C@@]1(C)C=O | 0 |
| C[C@@H]1[C@H]2S[C@H]2[C@@]1(C)C=O | 1 |
| CC1=C[C@@H](S)[C@@]1(C)C=O | 2 |
| C=C[C@H]1S[C@H]1/C(C)=C/O | 6 |

---

| isomer | energy |
|---|---|
| CCN(C=O)C[SiH2]Cl | 0 |
| ClCCN1CO[SiH2]C1 | 91 |
| O=CN(C[SiH3])CCCl | 161 |

---

| isomer | energy |
|---|---|
| SSC1=NOCC1 | 0 |
| S=C1CCON1S | 61 |
| C/C=C(\N=O)SS | 111 |
| C=CC(N=O)SS | 112 |
| SSC1=CC[OH+][N-]1 | 240 |

---

| isomer | energy |
|---|---|
| C/C=C/C=C=C1OCCC1=O | 0 |
| C#CC1=C(O/C=C/C)CCO1 | 113 |
| C#CC(=O)C1(O/C=C/C)CC1 | 131 |

---

| isomer | energy |
|---|---|
| C#CCn1ccc(=O)cc1 | 0 |
| C=C=CC1C=NC=CC1=O | 41 |
| O=C1C=CN=CC1C1=CC1 | 126 |
| O=C1C=CN2C=C=CC2C1 | 137 |
| O=C1C=CN2C=C=CC1C2 | 138 |
| C#CCN1C=C=C(O)C=C1 | 173 |
| O=C1C=CN2CC3=C[C@@H]1[C@H]32 | 173 |